Isomers by computed energy, eV (electronic energies, gas phase; best shapes found; machine-learned potential, ±0.016 eV)

isomer,energy
COC(Cl)C(=N)CS,0.00
CO[C@H](Cl)[C@]1(N)CS1,0.10
CO/C(Cl)=C(/N)CS,0.15

isomer,energy
CCC(C)C1C=CC=C1,0.00
C=C1CC=C1C(C)CC,1.02
C#CC/C=C/C(C)CC,1.39
C=C1CC1/C=C(/C)CC,1.51
CCC(C)/C=C/C1C=C1,2.24

isomer,energy
C=CC(C)(C)C=C=N,0.00
C=CC(C)(C)C#CN,0.51
CC1C(=C=N)C1(C)C,0.51
C[C@H]1C[C@@]1(C)C#CN,0.64
C=C/C(C)=C(/C)[C]N,0.98
CC1(C)C2=C(N)CC21,1.80

isomer,energy
O=C([O-])Cc1ccco1,0.00
[O-]/C(O)=C\c1ccco1,0.44
O=C1C/C(=C\C=C/[O-])O1,1.36
O=C(O)Cc1cc[c-]o1,1.62
O=C(O)Cc1c[c-]co1,1.93
O=C1CC2=C[CH-]C(O1)O2,2.55
[CH-]=COC1=COC(=O)C1,3.29